[R]C1=CCC1 with formonitrile oxide ([3+2] cycloaddition): calculated barriers against R (gas phase, electronic energies; relative to separate molecules; lowest routes found)

R = amino: C#[N+][O-].NC1=CCC1 → N[C@]12CC[C@H]1C=NO2

| R | barrier (kJ/mol) | reaction energy (kJ/mol) |
|---|---|---|
| isopropenyl | 56 ± 3 | -199 ± 3 |
| vinyl | 58 ± 3 | -198 ± 3 |
| carbamoyl | 46 ± 3 | -226 ± 3 |
| isopropyl | 49 ± 3 | -222 ± 3 |
| allyl | 53 ± 3 | -222 ± 3 |
| carboxymethyl | 48 ± 3 | -223 ± 3 |
| H | 50 ± 2 | -217 ± 2 |
| 4-methoxyphenyl | 51 ± 4 | -201 ± 4 |
| amino | 46 ± 2 | -219 ± 2 |